Reactions found by calculation (electronic energies, gas phase; relative to separate molecules; products apart, ions in contact; closed-shell steps only; from a machine-learned potential)

Cc1nc([CH3:1])o[si:2]1C>>CC1=NC(=[CH2:1])O[SiH:2]1C
broken C1–H3; formed Si2–H3
barrier 212 ± 2 kJ/mol, ΔE -64 ± 2 kJ/mol

Cc1nc([CH3:1])[si:2](C)o1>>CC1=NC(=[CH2:1])[SiH:2](C)O1
broken C1–H3; formed Si2–H3
barrier 275 ± 3 kJ/mol, ΔE -89 ± 2 kJ/mol

CC(/[CH:1]=C/C(O)=[O:2])[CH3:3]>>C[C@@H]1[C@H:1](C=C(O)[OH:2])[CH2:3]1
broken C3–H4; formed C1–C3, O2–H4
barrier 275 ± 1 kJ/mol, ΔE 138 ± 1 kJ/mol

CC(C)/C=[CH:1]/[C:2](=O)[OH:3]>>CC(C)C=[CH2:1].O=[C:2]=[O:3]
broken C1–C2, O3–H4; formed C1–H4
barrier 296 ± 1 kJ/mol, ΔE -6 ± 1 kJ/mol

CC(C)/C=[CH:1]/C(O)=[O:2]>>CC(C)C=[C:1]=C(O)[OH:2]
broken C1–H3; formed O2–H3
barrier 326 ± 1 kJ/mol, ΔE 189 ± 1 kJ/mol

CC(/[CH:1]=C/C(O)=[O:2])[CH3:3]>>C[C@@H]1[C@@H:1](C=C(O)[OH:2])[CH2:3]1
broken C3–H4; formed C1–C3, O2–H4
barrier 427 ± 2 kJ/mol, ΔE 137 ± 1 kJ/mol

CS/C(C=[CH2:1])=[CH:2]\N>>CSC1=C[CH2:1][CH:2]1N
formed C1–C2
barrier 160 ± 2 kJ/mol, ΔE 62 ± 2 kJ/mol

C=C/C(=C/[NH2:1])[S:2][CH3:3]>>C=CC(C=[NH:1])=[S:2].[CH4:3]
broken N1–H4, S2–C3; formed C3–H4
barrier 275 ± 2 kJ/mol, ΔE 80 ± 2 kJ/mol

CS/C(C=[CH2:1])=C\[NH2:2]>>CS/C(C=[NH:2])=C/[CH3:1]
broken N2–H3; formed C1–H3
barrier 339 ± 2 kJ/mol, ΔE 11 ± 2 kJ/mol

C=C/[C:1](=C/[NH2:2])SC>>C=C[CH:1](C=[NH:2])SC
broken N2–H3; formed C1–H3
barrier 341 ± 2 kJ/mol, ΔE 32 ± 2 kJ/mol

C1CC([OH:1])=[N:2]C1.CC[CH:3](S[NH2:5])[Cl:4]>>C1CC(=[O:1])[NH:2]C1.CC[CH:3]=S=[NH:5].[ClH:4]
broken O1–H6, C3–Cl4, N5–H7; formed N2–H7, H6–Cl4
barrier 88 ± 4 kJ/mol, ΔE 108 ± 4 kJ/mol

C=C[C:1]1(C#N)N=C(C)[NH:2]1>>C=C/[C:1](C#N)=N/C(C)=[NH:2]
broken C1–N2
barrier 92 ± 3 kJ/mol, ΔE -56 ± 3 kJ/mol

C=C[C:1]1(C#N)N=C(C)[NH:2]1>>C=C/[C:1](C#N)=N\C(C)=[NH:2]
broken C1–N2
barrier 104 ± 3 kJ/mol, ΔE -50 ± 3 kJ/mol

C=C[C:1]1(C#N)[N:2]=[C:3](C)[NH:4]1>>C=C[C:1](C#N)=[NH:4].C[C:3]#[N:2]
broken C1–N2, C3–N4
barrier 257 ± 3 kJ/mol, ΔE -34 ± 3 kJ/mol

CC1=[N:3]C(C#N)([CH:2]=[CH2:1])[NH:4]1>>CC1=[N:4]C2(C#N)[CH2:2][CH2:1][N:3]12
broken N4–H5; formed C1–N3, C2–H5
barrier 279 ± 3 kJ/mol, ΔE 35 ± 3 kJ/mol

C[C@@H]1C[C@H]1[C@@H:1]([OH:2])[CH2:3]N>>C[C@@H]1C[C@H]1/[CH:1]=[CH:3]/N.[OH2:2]
broken C1–O2, C3–H4; formed O2–H4
barrier 304 ± 2 kJ/mol, ΔE 49 ± 2 kJ/mol

NC[C@H](O)[C@@H:3]1C[C@H:2]1[CH3:1]>>NCC(O)[CH2:3]C[CH:2]=[CH2:1]
broken C1–H4, C2–C3; formed C3–H4
barrier 340 ± 2 kJ/mol, ΔE -13 ± 2 kJ/mol

NC[C@H](O)[C@H]1[C@H:2]([CH3:1])[CH2:3]1>>NC[C@H](O)[C@@H]([CH:2]=[CH2:1])[CH3:3]
broken C1–H4, C2–C3; formed C3–H4
barrier 361 ± 2 kJ/mol, ΔE -21 ± 2 kJ/mol

C[C@@H]1C[C@H]1[C@@H:1]([OH:2])[CH2:3]N>>C[C@@H]1C[C@H]1[CH:1]=[O:2].N[CH3:3]
broken C1–C3, O2–H4; formed C3–H4
barrier 403 ± 2 kJ/mol, ΔE 64 ± 2 kJ/mol

C[C:2]([CH3:1])=[C:3]1C=CC(=[NH2+])C=C1>>C[CH:2]1[CH2:1][C:3]12C=CC(=[NH2+])C=C2
broken C1–H4; formed C1–C3, C2–H4
barrier 236 ± 9 kJ/mol, ΔE 55 ± 3 kJ/mol

C=[C:1]([CH2:2]Br)[O:3]C(CCC)=[O:4]>>C=[C:1]=[CH:2]Br.CCCC(=[O:3])[OH:4]
broken C1–O3, C2–H5; formed O4–H5
barrier 253 ± 3 kJ/mol, ΔE 122 ± 3 kJ/mol

CCCC([O:3][C:2](CBr)=[CH2:1])=[O:4]>>BrC[C:2]#[CH:1].CCCC(=[O:3])[OH:4]
broken C1–H5, C2–O3; formed O4–H5
barrier 253 ± 3 kJ/mol, ΔE 123 ± 3 kJ/mol

CC[CH2:4][C:3](=O)[O:2]C(CBr)=[CH2:1]>>BrCC([CH3:1])=[O:2].CC[CH:4]=[C:3]=O
broken O2–C3, C4–H5; formed C1–H5
barrier 261 ± 3 kJ/mol, ΔE 107 ± 3 kJ/mol

C=C(CBr)[O:1][C:2](=O)[CH2:3]CC>>C=C(CBr)[OH:1].CC[CH:3]=[C:2]=O
broken O1–C2, C3–H4; formed O1–H4
barrier 290 ± 3 kJ/mol, ΔE 148 ± 3 kJ/mol

C=C(CBr)OC(=[O:1])[CH2:2]CC>>C=C(CBr)O/C([OH:1])=[CH:2]\CC
broken C2–H3; formed O1–H3
barrier 319 ± 3 kJ/mol, ΔE 101 ± 3 kJ/mol

CCC[C:3](OC(=[CH2:1])[CH2:2]Br)=[O:4]>>CCC[CH:3]1O/C(=[CH:2]\Br)[CH2:1][O:4]1
broken C2–H5; formed C1–O4, C3–H5
barrier 386 ± 9 kJ/mol, ΔE 72 ± 3 kJ/mol

CC(C)C(C)(C)[CH2:1][CH2:2][F:3]>>CC(C)C(C)(C)[CH:1]=[CH2:2].[FH:3]
broken C1–H4, C2–F3; formed F3–H4
barrier 254 ± 3 kJ/mol, ΔE 47 ± 3 kJ/mol

C[CH:1]([CH3:2])[C:3](C)(C)CCF>>C[CH:1]=[CH2:2].C[CH:3](C)CCF
broken C1–C3, C2–H4; formed C3–H4
barrier 451 ± 3 kJ/mol, ΔE 91 ± 3 kJ/mol

O[C@@H:2](C#[CH:1])[C@H:3](CP)[SH:4]>>O[CH:2]=C=[CH2:1].PC[CH:3]=[S:4]
broken C2–C3, S4–H5; formed C1–H5
barrier 193 ± 2 kJ/mol, ΔE 90 ± 2 kJ/mol

O[C@H]([C@H](CP)[SH:3])[C:2]#[CH:1]>>O[C@@H]1[C@H](CP)[S:3][C:2]1=[CH2:1]
broken S3–H4; formed C1–H4, C2–S3
barrier 272 ± 3 kJ/mol, ΔE -87 ± 2 kJ/mol

C#C[C@H:1]([C@@H](CP)[SH:3])[OH:2]>>C#C[C:1](C(CP)[SH:3])=[O:2].[H:4][H:6]
broken C1–H4, O2–H5, S3–H6; formed S3–H5, H4–H6
barrier 274 ± 2 kJ/mol, ΔE 106 ± 2 kJ/mol

PC[C@H](S)[C@H:2](C#[CH:1])[OH:3]>>PCC(S)[CH:2]=C=[CH:1][OH:3]
broken C2–O3; formed C1–O3
barrier 295 ± 2 kJ/mol, ΔE 0 ± 2 kJ/mol

C#C[C@H:1](O)[C@H:2](CP)[SH:3]>>C#C/[C:1](O)=[CH:2]\CP.[SH2:3]
broken C1–H4, C2–S3; formed S3–H4
barrier 300 ± 2 kJ/mol, ΔE 62 ± 2 kJ/mol

C#C[C@@H:1](O)[C@@H:2](CP)[SH:3]>>C#C[CH2:1]O.PC[CH:2]=[S:3]
broken C1–C2, S3–H4; formed C1–H4
barrier 424 ± 2 kJ/mol, ΔE 103 ± 2 kJ/mol

CC1=C(N=[S:1])N(C)O1.CNS[CH2:2]C=O>>CC1=C(N=[SH+:1])N(C)O1.CNS/[CH:2]=C\[O-]
broken C2–H3; formed S1–H3
barrier 124 ± 10 kJ/mol, ΔE 71 ± 9 kJ/mol

CC1=C([N:1]=[S:2])N(C)O1.C[NH:3]SCC=O>>CC1=C([NH:1][S:2][N:3](C)SCC=O)N(C)O1
broken N3–H4; formed N1–H4, S2–N3
barrier 138 ± 9 kJ/mol, ΔE -80 ± 9 kJ/mol

C[CH:1](CN)[P:2](O)[Br:3]>>C/[C:1](CN)=[P:2]/O.[BrH:3]
broken C1–H4, P2–Br3; formed Br3–H4
barrier 220 ± 2 kJ/mol, ΔE 142 ± 2 kJ/mol

C[CH:1](C[NH2:2])[P:3](O)[Br:4]>>C/[C:1](C[NH3+:2])=[P:3]/O.[Br-:4]
broken C1–H5, P3–Br4; formed N2–H5
barrier 234 ± 2 kJ/mol, ΔE 83 ± 2 kJ/mol

C[CH:1](P(O)Br)[CH2:2][NH2:3]>>C[C:1](P(O)Br)=[CH2:2].[NH3:3]
broken C1–H4, C2–N3; formed N3–H4
barrier 239 ± 2 kJ/mol, ΔE 52 ± 2 kJ/mol

C[CH:1](CN)[P:2](Br)[OH:3]>>Br[P:2]=[O:3].C[CH2:1]CN
broken C1–P2, O3–H4; formed C1–H4
barrier 281 ± 2 kJ/mol, ΔE 54 ± 2 kJ/mol

C[CH:1](P(O)Br)[CH2:2][NH2:3]>>C[CH2:1]P(O)Br.[CH2:2]=[NH:3]
broken C1–C2, N3–H4; formed C1–H4
barrier 426 ± 2 kJ/mol, ΔE 89 ± 2 kJ/mol